Loss of acetaldehyde, calculated (electronic energies, gas phase; reactants and products apart; closed-shell steps only)

reaction energy, barrier in kJ/mol
C=CON(C)O.O=C(CO)NO>>CC=O.CN=O.OC/C(O)=N/O  -53 ± 4  100 ± 4
C=COC(N)N(C)O>>CC=O.CN(O)C=N  3 ± 2  125 ± 2
CC(=O)C/C(CF)=N\N>>C=C(CF)N=N.CC=O  162 ± 3  278 ± 3
CC(N)OC(C)(C)F>>CC(C)(N)F.CC=O  42 ± 2  361 ± 2
CCOC1(CN)C=C1CF>>CC=O.NCC1=CC1CF  27 ± 3  173 ± 3
CC1=C(N)[C@H]1[C@@H](C)O>>CC1C=C1N.CC=O  80 ± 2  146 ± 2
C[C@@H](O)NO[C@H](C)S>>CC(S)ON.CC=O  75 ± 2  203 ± 2
C[C@H](O)C[C@@H](Br)CN>>CC(Br)CN.CC=O  56 ± 2  382 ± 2
C=C=C(CC)OC=C>>C=C=C=CC.CC=O  53 ± 1  233 ± 2
CCOC1(CN)C=C1CF>>CC=O.NCC1=C(CF)C1  26 ± 3  171 ± 3
COCOC(C)N(C)C>>CC=O.COCN(C)C  46 ± 3  303 ± 3